Calculated reactions (gas phase, no zero-point energy; relative to separate molecules; machine-learned potential)

C[CH2:2]C1=C(C(F)=[CH2:1])CCCC1>>C/[CH:2]=C1\CCCC\C1=C(/F)[CH3:1]
broken C2-H3; formed C1-H3
activation energy 38.9 ± 0.8 kcal/mol

FC(C1=C([CH2:2][CH3:3])CCCC1)=[CH2:1]>>F/C(=C1\CCCCC1=[CH2:2])[CH2:1][CH3:3]
broken C2-C3; formed C1-C3
activation energy 74.3 ± 0.8 kcal/mol

C=C(F)C1=C(CC)C[CH2:1][CH2:2][CH2:3]1>>C=C(F)C(=C(CC)C[CH3:1])[CH:3]=[CH2:2]
broken C1-C2, C3-H4; formed C1-H4
activation energy 118.9 ± 0.9 kcal/mol

BrC#CC(=[CH2:3])[PH2:4].FC1[SiH2][C:2]1=[CH2:1]>>F[C@H]1[SiH2][C@:2]1([CH3:1])[CH2:3]C(C#CBr)=[PH:4]
broken P4-H5; formed C1-H5, C2-C3
activation energy 17.9 ± 0.8 kcal/mol

FC1[SiH2][C:2]1=[CH2:1].PC(C#[C:4]Br)=[CH2:3]>>F[C@H]1[SiH2][C@:2]12[CH2:1][C:4](Br)=C=C(P)[CH2:3]2
formed C1-C4, C2-C3
activation energy 19.7 ± 0.8 kcal/mol

FC1[SiH2][C:2]1=[CH2:1].PC(C#[C:4]Br)=[CH2:3]>>F[C@H]1[SiH2][C@@:2]12[CH2:1][C:4](Br)=C=C(P)[CH2:3]2
formed C1-C4, C2-C3
activation energy 21.1 ± 0.8 kcal/mol

FC1[SiH2][C:2]1=[CH2:1].PC(C#[C:4]Br)=[CH2:3]>>F[C@H]1[SiH2][C@@:2]12[CH2:1][CH2:3]C(P)=C=[C:4]2Br
formed C1-C3, C2-C4
activation energy 21.1 ± 0.8 kcal/mol

C=C1C(F)[SiH2:1]1.PC(C#[C:3]Br)=[CH2:2]>>C=C1[C@@H](F)[Si@H:1]1[CH2:2]C(P)=C=[CH:3]Br
broken Si1-H4; formed Si1-C2, H4-C3
activation energy 27.7 ± 0.8 kcal/mol

C=C(P)[C:2]#[C:3]Br.C=C1C(F)[SiH2:1]1>>C=C1[C@@H](F)[Si@@H:1]1/[C:2](C(=C)P)=[CH:3]\Br
broken Si1-H4; formed Si1-C2, H4-C3
activation energy 39.0 ± 0.8 kcal/mol

C=C[SiH2]OC(/C(C)=C\[OH:2])=[CH2:1]>>C=C[SiH2]O/C(=C(\C)C=[O:2])[CH3:1]
broken O2-H3; formed C1-H3
activation energy 25.6 ± 0.7 kcal/mol

C/C(=C/O)C(O[SiH2][CH:2]=[CH2:1])=[CH2:3]>>C/C(=C/O)C1=[CH:3][CH:2]([CH3:1])[SiH2]O1
broken C3-H4; formed C1-H4, C2-C3
activation energy 93.2 ± 0.7 kcal/mol

C#CC1=N[CH:1](S)[NH:2]1>>C#CC(/N=[CH:1]/S)=[NH:2]
broken C1-N2
activation energy 16.9 ± 0.5 kcal/mol

C#CC1=[N:1]C([SH:2])N1>>C#CC1=[NH+]C([S-:2])[NH:1]1
broken S2-H3; formed N1-H3
activation energy 33.5 ± 0.5 kcal/mol

C#CC1=N[CH:1]([SH:2])[NH:3]1>>C#C/C(=N/[CH:1]=[S:2])[NH2:3]
broken C1-N3, S2-H4; formed N3-H4
activation energy 36.1 ± 0.5 kcal/mol

C#C[C:1]1=[N:2][CH:3](S)[NH:4]1>>C#C[C:1]#[N:2].S[CH:3]=[NH:4]
broken C1-N4, N2-C3
activation energy 63.2 ± 0.5 kcal/mol

CC(C)/C(=[CH:1]\N)[CH2:2][O:3]C=[O:4]>>CC(C)C([CH:1](N)[O:4]C=[O:3])=[CH2:2]
broken C2-O3; formed C1-O4
activation energy 29.5 ± 0.7 kcal/mol

CC(C)(C)CCC#C[CH:1]([NH2:2])[Cl:3]>>CC(C)(C)CCC#C[CH:1]=[NH:2].[ClH:3]
broken C1-Cl3, N2-H4; formed Cl3-H4
activation energy 22.3 ± 0.8 kcal/mol

CC(C)(C)CCC#[C:1][CH:2](Cl)[NH2:3]>>CC(C)(C)CCC#[CH:1].Cl[CH:2]=[NH:3]
broken C1-C2, N3-H4; formed C1-H4
activation energy 84.4 ± 0.8 kcal/mol

CC(C)(C)CC[C:1]#[C:2]C(Cl)[NH2:3]>>CC(C)(C)CC/[CH:1]=[C:2]1\C(Cl)[NH:3]1
broken N3-H4; formed C1-H4, C2-N3
activation energy 90.2 ± 2.1 kcal/mol

C[C:1](C)(C)[CH2:2][CH2:3]C#CC(N)Cl>>C[CH:1](C)C.NC(Cl)C#C[CH:3]=[CH2:2]
broken C1-C2, C3-H4; formed C1-H4
activation energy 108.1 ± 0.8 kcal/mol